Isomers, calculated energies in kJ/mol (electronic energies, gas phase; best shapes found)

| isomer | energy |
|---|---|
| CC(=C/O)/N=C(/O)C(=O)O | 0 |
| C[C@@]1(C=O)N=C(O)[C@@H](O)O1 | 11 ± 3 |
| C[C@]12OC(O)=C(O)N1[C@H]2O | 176 ± 3 |

---

| isomer | energy |
|---|---|
| C[C@H]1C(=O)CS[Si@@H]1C | 0 |
| CC1[SiH2]CSCC1=O | 101 ± 2 |
| CC1[SiH2]CSC=C1O | 156 ± 2 |
| C=C(O)C(C)[SiH2]C=S | 240 ± 2 |
| C/C=[SiH]/CSCC=O | 299 ± 2 |

---

| isomer | energy |
|---|---|
| C=NC(C)(Cl)S/C=N/S | 0 |
| C/C(CCl)=N/N(S)C=S | 28 ± 3 |
| C=C(Cl)CNN(S)C=S | 65 ± 3 |
| CC1(Cl)CN1N(S)C=S | 115 ± 3 |
| CC1(Cl)C[NH+]1N([S-])C=S | 184 ± 3 |

---

| isomer | energy |
|---|---|
| C=CC(=C)OC(=C)CC | 0 |
| C=C(CC)OC1=CCC1 | 39 ± 2 |
| C=C[C-]1CCC(CC)=[O+]1 | 92 ± 8 |

---

| isomer | energy |
|---|---|
| C=C(C)C1CSC(F)=N1 | 0 |
| C=C(C)/C(C)=N/C(F)=S | 27 ± 3 |
| C=C(C)C(=C)/N=C(/F)S | 57 ± 3 |

---

| isomer | energy |
|---|---|
| C=NC(=C)C(=N/C)/N=[NH+]/[S-] | 0 |
| C=NC(=C)C(/N=[NH+]\[S-])=N/C | 0 |
| C=NC(=C)/C(=N/C)N1NS1 | 82 ± 3 |
| C=NC1(C)/C(=N/C)N2N=S21 | 151 ± 3 |